Lowest calculated barriers found (electronic energies, gas phase; reactants and products apart)

Start: C=CN/C=C/CCl
1. C=CNC(Cl)C=C; barrier 30.6 ± 0.5 kcal/mol   reaction energy 2.6 ± 0.5 kcal/mol
2. C/C=N/C=C/CCl; barrier 65.4 ± 0.5 kcal/mol   reaction energy -3.6 ± 0.5 kcal/mol
3. C=C/N=C/CCCl; barrier 66.9 ± 0.5 kcal/mol   reaction energy -2.3 ± 0.5 kcal/mol
4. ClC[C@H]1C[C@H]2N[C@@H]12; barrier 70.6 ± 0.6 kcal/mol   reaction energy 18.2 ± 0.5 kcal/mol
5. C#C.N=CCCCl; barrier 75.6 ± 0.5 kcal/mol   reaction energy 35.9 ± 0.5 kcal/mol
6. C#CCCl.CC=N; barrier 75.7 ± 0.5 kcal/mol   reaction energy 35.9 ± 0.5 kcal/mol
7. ClCC1CC=NC1; barrier 76.7 ± 0.5 kcal/mol   reaction energy -18.3 ± 0.5 kcal/mol


Start: O=C1C=CC=N1.O=C1[C@H](F)[C@H]1Br
1. O=C(Br)C(F)/C=[N+]1\C=CC=C1[O-]; barrier 30.0 ± 0.9 kcal/mol   reaction energy -43.2 ± 2.2 kcal/mol